Computed reactant, transition state and product (gas phase, electronic energies; machine-learned potential, ±1.9 kJ/mol)

C=C(Br)C(=O)CO → C/C(Br)=C(/O)C=O

Reactant (Å):
C -0.58 -1.79 0.40
C 0.15 -0.85 1.00
Br 0.92 -1.15 2.69
C 0.41 0.49 0.42
O 1.06 1.33 0.99
C -0.18 0.81 -0.95
O 0.18 2.10 -1.34
H -1.02 -1.60 -0.57
H -0.75 -2.75 0.85
H 0.18 0.08 -1.67
H -1.27 0.72 -0.89
H 0.70 2.47 -0.62

Transition state (Å), 241 kJ/mol above it:
C -0.87 -1.31 0.30
C 0.14 -0.65 1.04
Br 1.19 -1.45 2.34
C 0.41 0.68 0.54
O 0.68 1.74 1.09
C 0.29 0.59 -0.94
O 0.30 1.77 -1.58
H -1.87 -0.89 0.35
H -0.86 -2.39 0.26
H 0.88 -0.17 -1.45
H -0.69 -0.50 -0.77
H 0.20 2.45 -0.89

Product (Å), at -28 kJ/mol:
C -0.74 -1.57 0.11
C 0.00 -0.47 0.78
Br 0.43 -0.80 2.58
C 0.39 0.70 0.24
O 1.07 1.64 0.94
C 0.13 1.08 -1.15
O 0.52 2.15 -1.57
H -1.68 -1.76 0.63
H -0.16 -2.49 0.16
H -0.42 0.39 -1.80
H -0.96 -1.35 -0.93
H 1.22 2.36 0.32

Changing bonds at start, saddle and product (Å; atoms numbered as listed): C6–H11 1.09, 1.47, 2.67; O7–H12 0.97, 0.97, 2.02; C1–H11 2.90, 1.36, 1.09; O5–H12 2.00, 2.15, 0.97


CN(C)C1CO1 → C[N+](C)=CC[O-] (ring opening)

Reactant (Å):
C 0.61 0.27 0.81
O -0.37 1.24 1.27
C -0.22 -0.00 1.98
N 0.44 -0.34 -0.45
C -0.86 -0.95 -0.68
C 0.79 0.59 -1.52
H 1.62 0.61 0.97
H -1.07 -0.67 1.91
H 0.22 0.08 2.97
H -1.02 -1.76 0.02
H -1.68 -0.24 -0.61
H -0.86 -1.38 -1.69
H 0.06 1.41 -1.60
H 0.82 0.05 -2.46
H 1.77 1.01 -1.32

Transition state (Å), 113 kJ/mol above it:
C 0.59 0.19 0.79
O -1.48 0.93 1.57
C -0.41 0.21 1.94
N 0.26 -0.06 -0.43
C -1.10 -0.50 -0.76
C 1.18 0.13 -1.54
H 1.62 0.53 0.93
H -0.58 -0.86 2.20
H 0.16 0.62 2.80
H -1.15 -1.58 -0.64
H -1.74 0.01 -0.03
H -1.31 -0.23 -1.79
H 0.78 0.89 -2.21
H 1.28 -0.81 -2.09
H 2.15 0.44 -1.17

Product (Å), at 97 kJ/mol:
C 0.51 0.16 0.80
O -1.71 0.25 1.79
C -0.42 0.33 1.96
N 0.21 -0.07 -0.43
C -1.17 -0.20 -0.91
C 1.24 -0.21 -1.46
H 1.58 0.23 1.02
H 0.05 -0.41 2.68
H -0.01 1.30 2.37
H -1.28 -1.19 -1.36
H -1.82 -0.08 -0.03
H -1.34 0.56 -1.67
H 1.08 0.55 -2.22
H 1.15 -1.20 -1.92
H 2.22 -0.10 -1.02

Changing bonds at start, saddle and product (Å; atoms numbered as listed): C1–O2 1.45, 2.33, 2.44